Computed reactions and their energies (gas phase, electronic energies; products apart; machine-learned potential, ±0.5 kcal/mol)

{"reactant": "COCCC(N)O", "reactions_kcal_mol": [{"product": "COCCC=O.N", "reaction_energy": 12.6, "type": "loss of ammonia"}, {"product": "COCCC=N.O", "reaction_energy": 15.1, "type": "loss of water"}, {"product": "COC/C=C/N.O", "reaction_energy": 17.0, "type": "loss of water"}, {"product": "COC/C=C\\N.O", "reaction_energy": 15.7, "type": "loss of water"}, {"product": "C=CC(N)O.CO", "reaction_energy": 20.0, "type": "loss of methanol"}, {"product": "CCOC.NC=O", "reaction_energy": 1.6}, {"product": "COC/C=C\\O.N", "reaction_energy": 18.0, "type": "loss of ammonia"}, {"product": "COCCC(N)=O.[H][H]", "reaction_energy": 8.2, "type": "loss of hydrogen"}, {"product": "CCOC.N=CO", "reaction_energy": 12.4}, {"product": "CO[C@@H](C)[C@@H](N)O", "reaction_energy": -1.5}]}